[1,5] shift of a group, calculated barrier and reaction energy (gas phase, no zero-point energy; closed-shell steps only)

barrier, reaction energy in kJ/mol
CN/C=C(/C)C(=O)CF | CO/C(CF)=C(/C)C=N | 338 ± 3 | 87 ± 3
CC1=NC(O)SC1=S | CC(/N=C/O)=C1SS1 | 178 ± 9 | 105 ± 2
C=C1C=C(O)C(Br)CC1 | OC1=CCCC(CBr)=C1 | 199 ± 3 | 13 ± 3
C#C/C=C(/CF)C(C)[SiH3] | C/C=C(\C=C=C[SiH3])CF | 174 ± 3 | -22 ± 3
C=NC(=C=CC)C(C)C | C#C/C(=N\CC)C(C)C | 306 ± 3 | -9 ± 3
CC/C(N=N)=C(\CCl)OC | CC/C(=N/NC)C(=O)CCl | 257 ± 3 | -95 ± 3